Easiest reactions found, calculated (gas phase, no zero-point energy; reactants and products apart; closed-shell steps only; machine-learned potential)

Reactions of C1CSCO1.OC1CS[SiH2]1

| product | barrier (kcal/mol) | reaction energy (kcal/mol) |
|---|---|---|
| OC1CSCSCCO[SiH2]1 | 40.5 ± 0.7 | -33.7 ± 0.7 |
| OC1CSCCO[SiH2]SC1 | 42.6 ± 0.7 | -58.7 ± 0.7 |
| [CH2-][SH+]CCO[SiH]1SCC1O | 44.3 ± 0.7 | 10.8 ± 0.7 |
| OC1CSCCSCO[SiH2]1 | 51.5 ± 0.8 | -33.2 ± 0.7 |
| OCCS[SiH2]C1COCS1 | 59.4 ± 0.7 | -23.9 ± 0.7 |
| OC1CCSCO[SiH2]SC1 | 69.5 ± 2.1 | -59.6 ± 0.7 |

Reactions of C/C(O)=C(/C)Cl.O=CSC#CF

| product | barrier (kcal/mol) | reaction energy (kcal/mol) |
|---|---|---|
| CC(=O)C(C)(Cl)/C(F)=[C-]\[S+]=C/O | 10.0 ± 0.8 | -13.7 ± 0.9 |
| CC(=O)C(C)(Cl)/C(=C/F)SC=O | 20.6 ± 0.8 | -64.8 ± 0.8 |
| C/C(Cl)=C(/C)OC=O.FC#CS | 33.5 ± 0.9 | -3.8 ± 0.8 |
| C[C@@](Cl)(C=O)[C@](C)(O)C(F)=C=S | 35.4 ± 0.9 | -38.8 ± 0.9 |

Reactions of C=C1[C@H](C)NC[C@@H]1[C@@H](C)N

| product | barrier (kcal/mol) | reaction energy (kcal/mol) |
|---|---|---|
| C=C[C@H](C/N=C/C)[C@@H](C)N | 79.2 ± 0.8 | 10.7 ± 0.7 |
| C=C1CCNC1C.CC=N | 101.1 ± 0.7 | 19.8 ± 0.7 |

Reactions of CC#CC1NN1C

| product | barrier (kcal/mol) | reaction energy (kcal/mol) |
|---|---|---|
| CC#C[CH-]/[NH+]=N/C | 38.6 ± 0.5 | 3.0 ± 0.5 |
| C=NNC=C=CC | 43.3 ± 0.5 | -10.5 ± 0.5 |
| C=C=C=CN(C)N | 67.6 ± 0.5 | 0.7 ± 0.5 |
| CC1=C=CN(C)N1 | 74.0 ± 0.5 | -7.6 ± 0.5 |